Computed barriers and reaction energies (gas phase, no zero-point energy; relative to separate molecules; ±0.8 kcal/mol)

CC#CC1[CH:3]=[CH:4]1.CC1C(=[S:2])C=[CH:1]1 → CC#C[C@@H]1[C@H:3]2[C@@H:1]3C=C([C@H]3C)[S:2][C@@H:4]12 ([4+2] cycloaddition): formed C1-C3, S2-C4; activation energy 19.8 kcal/mol, reaction energy -20.2 kcal/mol

CC#CC1[CH:3]=[CH:4]1.C[CH:1]1C=[CH:2]C1=S → CC#C[C@@H]1[CH2:3][C@H:4]1[C@H:2]1C=[C:1](C)C1=S (addition): broken C1-H5; formed C2-C4, H5-C3; activation energy 23.1 kcal/mol, reaction energy -56.2 kcal/mol

C([CH3:3])#[C:4]C1C=C1.CC1C(=S)[CH:2]=[CH:1]1 → C[C@@H]1C(=S)[C@@H:2]([C:4](=C=[CH2:3])C2C=C2)[CH2:1]1 (addition): broken C3-H5; formed C1-H5, C2-C4; activation energy 29.0 kcal/mol, reaction energy -25.6 kcal/mol

CC1C(=[S:2])C=[CH:1]1.C[C:3]#[C:4]C1C=C1 → C[C@@H]1C2=C[C@H:1]1[C:4](C1C=C1)=[C:3](C)[S:2]2 ([4+2] cycloaddition): formed C1-C4, S2-C3; activation energy 31.3 kcal/mol, reaction energy -7.4 kcal/mol

CC1C(=[S:2])C=[CH:1]1.C[C:3]#[C:4]C1C=C1 → C[C@@H]1C2=C[C@H:1]1[C:3](C)=[C:4](C1C=C1)[S:2]2 ([4+2] cycloaddition): formed C1-C3, S2-C4; activation energy 31.8 kcal/mol, reaction energy -8.9 kcal/mol

C[C:3]#[C:4]C1C=C1.C[CH:1]1C=[CH:2]C1=S → C[C:1]1=C[CH:2](/[C:3](C)=[CH:4]/C2C=C2)C1=S (addition): broken C1-H5; formed C2-C3, H5-C4; activation energy 33.9 kcal/mol, reaction energy -40.6 kcal/mol